Calculated reactions, lowest barriers found (gas phase, no zero-point energy; relative to separate molecules; products apart, ions in contact; from a machine-learned potential)

reaction, reaction energy, barrier (kcal/mol)
NC1C=C1O.OC/C=C\CS>>N[C@@H]1[C@@H](O)[C@@H]1[C@@H](/C=C/S)CO,-47 ± 1,31 ± 1
CSNC[SiH2]C(=S)CS>>CSNC[SiH2]C1(S)CS1,1 ± 1,34 ± 1
CSNC[SiH2]C(=S)CS>>CSNC[SiH2]S[C]CS,36 ± 1,41 ± 1
CSNC[SiH2]C(=S)CS>>CSNC[SiH2]/C(S)=C\S,0 ± 1,58 ± 1
BrC1CN=NCO1>>Br.C1=COCN=N1,15 ± 1,36 ± 1
BrC1CN=NCO1>>C=CBr.C=O.N#N,-24 ± 1,42 ± 1
BrC1CN=NCO1>>C=[N+]=NCC=O.[Br-],38 ± 1,48 ± 1
BrC1CN=NCO1>>C=NN=C.O=CBr,14 ± 1,53 ± 1
BrC1CN=NCO1>>BrC1C=NN=CO1.[H][H],22 ± 1,59 ± 1
BrC1CN=NCO1>>C=NNCC(=O)Br,-11 ± 1,74 ± 1
BrC1CN=NCO1>>OC/N=N\C=C/Br,20 ± 1,76 ± 1
CC(=S)/N=C\C1NS1>>CC(=S)/N=C\C=[NH+]/[S-],-4 ± 1,33 ± 2